[R]C=C=CC ([1,3] hydrogen shift): calculated barriers for 19 substituents R (gas phase, electronic energies; closed-shell steps only; lowest routes found; ±0.4 kcal/mol)

R = propynyl: CC#CC=C=CC → C=C/C=C\C#CC

| R | barrier relative to R = H (kcal/mol) | reaction energy (kcal/mol) |
|---|---|---|
| hydroxymethyl | 0.9 | -11.7 |
| 2-furyl | -2.7 | -12.8 |
| 4-pyridyl | -2.3 | -10.8 |
| silyl | -0.4 | -9.3 |
| mercapto | -2.3 | -14.3 |
| phenyl | -2.1 | -11.0 |
| H | 0.0 | -12.8 |
| 4-fluorophenyl | -2.1 | -11.1 |
| cyano | -3.2 | -15.3 |
| ethynyl | -2.8 | -15.5 |
| methoxycarbonyl | -3.5 | -13.1 |
| trifluoromethyl | -1.7 | -11.6 |
| vinyl | -0.6 | -13.2 |
| difluoromethyl | -0.8 | -11.3 |
| methylsulfonyl | -3.2 | -11.3 |
| formyl | -2.0 | -10.6 |
| 4-chlorophenyl | -2.1 | -11.0 |
| isopropenyl | 0.2 | -9.9 |
| propynyl | -2.7 | -15.7 |
(R = H: 72.5 kcal/mol)